Loss of hydrogen cyanide, calculated (gas phase, no zero-point energy; products apart; closed-shell steps only; ±3 kJ/mol)

(reaction energy; kJ/mol)
C=NOC#CCC>>C#N.CCC=C=O  -247
C=NO/C(CC)=C(/S)Br>>C#N.CCC(=O)C(S)Br  -165
C=NC1(CC)NC=N/C1=N\C>>C#N.CCc1[nH]cnc1NC  -5
C=NCC1=C(C)CCC1(C)F>>C#N.C=C1[C@@H](C)CC[C@@]1(C)F  +25
C=NC1(C(C)N)C=C1>>C#N.CC(N)C1=CC1  +17
CN(O)C(F)(C#N)C=N>>C#N.CN(O)C(F)=C=N  +158
CC(C=S)(CO)CC=N>>C#N.CC(C)(C=S)CO  +41